Computed reactions, easiest found (gas phase, no zero-point energy; relative to separate molecules; products apart, ions in contact; closed-shell steps only)

Start: CC/C=C(\F)PC

| product | barrier (eV) | reaction energy (eV) |
|---|---|---|
| CCC/C(F)=P/C | 2.57 ± 0.02 | -0.01 ± 0.02 |
| CCC=C=PC.F | 2.71 ± 0.02 | 0.85 ± 0.02 |
| CCC/C(F)=P\C | 3.12 ± 0.02 | 0.08 ± 0.02 |

* * *

Start: F/C(S)=C(/S)Br.NC1(Cl)C=CC1

| product | barrier (eV) | reaction energy (eV) |
|---|---|---|
| Cl.F/C([S-])=C(/S)Br.[NH2+]=C1C=CC1 | 0.17 ± 0.04 | 0.01 ± 0.04 |
| N[C@@]1(Cl)C[C@@H]([C@](F)(S)C(=S)Br)C1 | 0.71 ± 0.04 | -1.65 ± 0.04 |
| N[C@]1(Cl)CC[C@@H]1[C@](S)(Br)C(F)=S | 0.94 ± 0.04 | -1.65 ± 0.04 |

* * *

Start: C[C@H]1CCC(=N)/C(=C/N)[C@@H]1O

| product | barrier (eV) | reaction energy (eV) |
|---|---|---|
| CC1C=C(C=N)C(=N)CC1.O | 1.55 ± 0.03 | 0.37 ± 0.03 |
| C[C@H]1CCC(=N)[C@H](C=N)[C@@H]1O | 3.11 ± 0.03 | 0.02 ± 0.03 |
| C[C@@H](CCC#N)[C@@H](O)/C=C/N | 3.53 ± 0.03 | 0.33 ± 0.03 |
| C[C@H]1CCN=C/C(=C/N)[C@@H]1O | 4.30 ± 0.10 | 0.51 ± 0.03 |
| CC[C@H](C)[C@@H](O)/C(C#N)=C\N | 4.33 ± 0.03 | 0.08 ± 0.03 |

* * *

Start: C/C=C(/N)N=S.C1=C2SCCC12

| product | barrier (eV) | reaction energy (eV) |
|---|---|---|
| C[C@H]1C(N)=NS[C@@H]2[C@H]3CCS[C@]132 | -0.17 ± 0.09 | -4.57 ± 0.09 |
| C[C@H](/C(N)=N/[S-])[C@H]1C2=[S+]CC[C@@H]21 | -0.12 ± 0.09 | -1.71 ± 0.09 |

* * *

Start: CC1=NNN1Cl.S=C1N=C(Br)[C]N1

| product | barrier (eV) | reaction energy (eV) |
|---|---|---|
| CC1=NN(C2NC(=S)N=C2Br)N1Cl | 0.03 ± 0.04 | -2.78 ± 0.04 |

* * *

Start: C=NC(/C=C/F)(CO)N=C

| product | barrier (eV) | reaction energy (eV) |
|---|---|---|
| C=NC(=CCF)N=C.C=O | 2.16 ± 0.03 | 0.69 ± 0.03 |
| C=NC1(N=C)COC(F)C1 | 3.02 ± 0.03 | -0.82 ± 0.03 |

* * *

Start: CC(=O)COP.CC1=CON1Cl

| product | barrier (eV) | reaction energy (eV) |
|---|---|---|
| CC(=O)COP[C@H]1ON(Cl)[C@@H]1C | 1.45 ± 0.04 | -1.43 ± 0.04 |

* * *

Start: CC(Br)=C=N.S=C1NOCO1

| product | barrier (eV) | reaction energy (eV) |
|---|---|---|
| CC(Br)C(=N)SC1=NOCO1 | 0.73 ± 0.03 | -1.36 ± 0.03 |
| CC(Br)C(=N)N1OCOC1=S | 1.24 ± 0.03 | -1.62 ± 0.03 |
| CC(Br)(C=N)SC1=NOCO1 | 1.59 ± 0.03 | -1.09 ± 0.03 |
| N=C=C(Br)CC1(S)NOCO1 | 3.03 ± 0.04 | -0.24 ± 0.03 |

* * *

Start: C1=COC=CN=1

| product | barrier (eV) | reaction energy (eV) |
|---|---|---|
| C#C/N=C\C=O | 0.90 ± 0.02 | -0.79 ± 0.02 |
| C#C.N#CC=O | 1.67 ± 0.02 | -0.51 ± 0.02 |
| C1=C2[C@H]3[C@@H](O1)N23 | 2.63 ± 0.02 | 1.98 ± 0.02 |
| C#CN=C.[C-]#[O+] | 2.75 ± 0.02 | -0.79 ± 0.02 |

* * *

Start: C=C(O)P(C)Cl.NCPO

| product | barrier (eV) | reaction energy (eV) |
|---|---|---|
| CP(Cl)C(C)(O)P(O)CN | 1.42 ± 0.03 | -1.13 ± 0.03 |
| CP(Cl)C(O)COPCN | 2.53 ± 0.03 | -0.39 ± 0.03 |

* * *

Start: C=C1[C@H](C)[C@@H](N(C)O)[C@]1(C)Cl

| product | barrier (eV) | reaction energy (eV) |
|---|---|---|
| C=N[C@@H]1[C@@H](C)C(=C)[C@@]1(C)Cl.O | 2.53 ± 0.03 | -0.92 ± 0.03 |
| C=C1[C@H](C)/C(=N/C)[C@]1(C)Cl.O | 2.74 ± 0.03 | -0.95 ± 0.03 |
| C#C[C@@](C)(Cl)[C@@H](CC)N(C)O | 3.77 ± 0.09 | 0.89 ± 0.03 |

* * *

Start: C=CCNCS.SCC1=CNC1

| product | barrier (eV) | reaction energy (eV) |
|---|---|---|
| SCNCCCC1(CS)C=NC1 | 1.41 ± 0.04 | -1.38 ± 0.04 |
| C=CCNCSC1(CS)CNC1 | 2.08 ± 0.09 | -1.00 ± 0.04 |